Computed reactions, easiest found (electronic energies, gas phase; products apart, ions in contact; from a machine-learned potential, ±0.4 kcal/mol)

# NCC1(Cl)CN1
1. Cl.NCC1=NC1; Ea = 39.9 kcal/mol, reaction energy +23.7 kcal/mol  (loss of hydrogen chloride)
2. N=C(CN)CCl; Ea = 53.6 kcal/mol, reaction energy -16.3 kcal/mol
3. C/N=C(\Cl)CN; Ea = 61.9 kcal/mol, reaction energy -16.1 kcal/mol
4. NCC1=C[NH2+]1.[Cl-]; Ea = 71.3 kcal/mol, reaction energy +45.7 kcal/mol  (loss of chloride)